Isomers by computed energy, kJ/mol (gas phase, no zero-point energy; best shapes found; ±3 kJ/mol)

isomer,energy
C/C=C1\OCC1(F)OC,0
COC1=CCC1(F)OC,26
C/C=C(/OC)C1(F)CO1,30
C=C/C(OC)=C(\F)OC,34

isomer,energy
COC(O)C(C)=S,0
CO/C(O)=C(/C)S,18
C=C(S)C(O)OC,24

isomer,energy
C[SiH](O)O/N=N/O,0
C[SiH2]ON(O)N=O,373
C[SiH2]OO/N=N/O,438
C[SiH2]OONN=O,473

isomer,energy
C[C@@H](C=O)C[C@H](F)C#N,0
CC(C=O)CC(F)=C=N,121
CCCC(F)=C=NC=O,123
C[C@@H]1C[C@@H](F)[C]N=C1O,199
C[C@@H]1CC(F)=C=N[C@H]1O,199